Isomers by computed energy, kJ/mol (gas phase, no zero-point energy; best shapes found; ±3 kJ/mol)

C=C1CC(=O)[C@H]2[C@@H]1[C@@]2(C)F  0
C[C@@]1(F)C[C@@H]1c1ccco1  21
C#CCC(=O)[C@H]1C[C@@]1(C)F  139
C#CC/C(O)=C\CC(=C)F  162
C[C@@]1(F)C[C@@H]1[C@H]1C=C=CO1  317